Computed reactions, easiest found (electronic energies, gas phase; relative to the pair in contact; products in contact; from a machine-learned potential, ±3 kJ/mol)

C/N=C/c1ccc([N+](=O)[O-])cc1.[Cl-]
- C=NC=C1C=CC(=[N+]([O-])[O-])C=C1.Cl: Ea = 130 kJ/mol, ΔE = 128 kJ/mol  (hydrogen transfer between molecules)
- C/N=C/c1ccc(Cl)cc1.O=N[O-]: Ea = 162 kJ/mol, ΔE = 61 kJ/mol  (substitution at carbon)

C/N=C\C=O.[N-]=[N+]=[N-]
- C/N=C\C1N=N[N-]O1: Ea = 90 kJ/mol, ΔE = 84 kJ/mol  ([3+2] cycloaddition)
- CN1[N-]N=NC1C=O: Ea = 90 kJ/mol, ΔE = 26 kJ/mol  ([3+2] cycloaddition)

C=NCc1ccncc1.[NH4+]
- C=[NH+]Cc1ccncc1.N: Ea = 4 kJ/mol, ΔE = -7 kJ/mol  (hydrogen transfer between molecules)

C/N=C/CC(C)=O.[OH-]
- C=C([O-])C/C=N/C.O: Ea = 8 kJ/mol, ΔE = -73 kJ/mol  (hydrogen transfer between molecules)
- C/N=[C-]/CC(C)=O.O: Ea = 36 kJ/mol, ΔE = 27 kJ/mol  (hydrogen transfer between molecules)

C/N=C/c1ccco1.C[S-]
- C[N-]/C=C1/C=CC(SC)O1: Ea = 52 kJ/mol, ΔE = 45 kJ/mol  (addition)
- C=N[CH-]c1ccco1.CS: Ea = 81 kJ/mol, ΔE = 69 kJ/mol  (hydrogen transfer between molecules)
- C/N=C/SC.[c-]1ccco1: Ea = 180 kJ/mol, ΔE = 140 kJ/mol  (substitution at carbon)

C=C[O-].C=NCC=O
- C=CO.C=N/C=C\[O-]: Ea = 16 kJ/mol, ΔE = -28 kJ/mol  (hydrogen transfer between molecules)
- C=N/C=C\[O-].CC=O: Ea = 55 kJ/mol, ΔE = -56 kJ/mol  (hydrogen transfer between molecules)